Loss of ethane: 10 computed examples (gas phase, no zero-point energy; products apart; closed-shell steps only)

(barrier, reaction energy; kcal/mol)
CC=C=C=C(O)CC>>CC.CC=C=C=C=O  91.8 ± 0.3  15.9 ± 0.3
CCC1(F)NC1(C)C>>CC.CC1(C)N=C1F  106.7 ± 0.6  35.3 ± 0.6
CCN(C)C(CC)(CC)N=N>>CC.CCC(=[N+]=[N-])N(C)CC  60.4 ± 0.8  14.9 ± 0.8
CCC(O)=C=C=C(C)C>>CC.CC(C)=C=C=C=O  92.4 ± 0.4  16.7 ± 0.4
CC[C@@H](N)N[C@@H](C)OC>>CC.COC(C)/N=C/N  96.3 ± 0.7  9.1 ± 0.6
CCC(N)(SC)/C(Br)=C/N>>CC.CSC(=N)/C(Br)=C/N  102.8 ± 0.7  12.7 ± 0.7
CC[C@@H](S)[C@@H](O)[C@@H](C)Br>>CC.C[C@@H](Br)[C@H](O)C=S  76.7 ± 0.6  24.4 ± 0.6
CCC(O)(F)SCN>>CC.NCSC(=O)F  88.6 ± 0.6  4.6 ± 0.6
CC[C@@]1(S)CCCC[C@H]1C>>CC.CC1CCCCC1=S  75.7 ± 0.7  16.4 ± 0.7
CC[Si](O)(O)CN>>CC.NC=[Si](O)O  99.6 ± 0.5  61.4 ± 0.5